Calculated relative energies of isomers, eV (gas phase, no zero-point energy; best shapes found; ±0.03 eV)

isomer,energy
C=C1[C@@H](C)C(C)=N[C@]1(C)OC,0.00
C=C1N[C@](C)(OC)C(=C)[C@H]1C,0.20
C#CNC(C)(OC)C(=C)CC,2.02

---

isomer,energy
CC(=N)C1=C(O)C[C@H](C)[C@@H]1Cl,0.00
CCC1(Cl)CC(O)=C1C(C)=N,0.90
C=C(O)/C(C(C)=N)=C(/Cl)CC,1.01

---

isomer,energy
CCC[Si](C)(C=N)CCC,0.00
C=C(N)[SiH](CCC)CCC,0.31
CCC[Si]1(CCC)CC1N,0.93

---

isomer,energy
C/C(=C(/Cl)C#N)C(N)N,0.00
N#C[C@]1(Cl)C[C@@H]1C(N)N,0.41
C[C@]1([C@H](Cl)C#N)N[C@@H]1N,0.51